Isomers, calculated energies in kcal/mol (electronic energies, gas phase; best shapes found)

Nc1ccc([C@H]2C[C@@H]3CC[C@H]2CO3)cc1  0.0
Nc1ccc([C@H]2C=CCC[C@H]2CO)cc1  5.4 ± 1.1
Nc1ccc(/C=C/CCC/C=C\O)cc1  21.9 ± 1.1

CS(=O)C1C=CCCC1F  0.0
CSO[C@H]1C=C[C@H](F)CC1  3.3 ± 0.7
CSO[C@H]1C=C[C@@H](F)CC1  3.4 ± 0.7
C[S+](O)[C-]1C=CCCC1F  20.4 ± 0.7
[CH2-][S+](O)C1C=CCCC1F  28.9 ± 0.7

NC1(C=O)CC=NC1  0.0
NC(O)C1=CC=NC1  1.2 ± 0.6
NC(O)C1=CN=CC1  3.2 ± 0.6
O[C@H]1N[C@@]12CC=NC2  18.8 ± 0.6
C1N[C@H]2C[C@@]13N[C@@H]3O2  58.9 ± 0.6

C=C(C)C1C=CCCC1  0.0
C[C@H]1C[C@@H]2C=CCC[C@H]12  2.7 ± 0.4
C[C@]12C[C@@H]3CCC[C@H]1[C@@H]32  14.5 ± 0.4

O=[N+]([O-])[C@H]1C=CCC[C@@H]1[N+](=O)[O-]  0.0
O=NO[C@H]1C=CCC[C@@H]1[N+](=O)[O-]  0.9 ± 0.8
O=NO[C@@H]1C=C[C@@H]([N+](=O)[O-])CC1  1.5 ± 0.8
O=[N+]([O-])C1CCC=C/C1=[N+](/[O-])O  5.7 ± 0.8
O=[N+]([O-])C1CCC=C/C1=[N+](\[O-])O  6.3 ± 0.8

C[C@H]1NCS[C@@]1(C)O  0.0
C[C@H]1NCS[C@]1(C)O  0.6 ± 0.6
CC(=O)C(C)NCS  7.6 ± 0.6
C/C(O)=C(/C)NCS  18.9 ± 0.6
CC(=O)C(C)[NH2+]C[S-]  27.8 ± 0.6

CP(C)[C@H]1CC=CC[C@H]1C(N)=O  0.0
CP(C)[C@H]1CCC=C[C@H]1C(N)=O  0.4 ± 0.8
CP(C)[C@H]1CCC=C[C@H]1C(=N)O  11.2 ± 0.8
C=C/C=C(/C(N)=O)C(C)P(C)C  15.4 ± 0.8
C=CCC/C=C(\C(N)=O)P(C)C  18.4 ± 0.8

CC(C)N1CCCS1=O  0.0
CC(C)N1CCCSO1  34.1 ± 0.6
C=CCSONC(C)C  50.4 ± 0.6

C=C(CC)C1CC=CCC1  0.0
C1=CCC(C2CCC2)CC1  4.5 ± 0.4
CC/C=C\C=C\C1CCC1  21.6 ± 0.4
C=C/C=C\CCC1CCC1  24.3 ± 0.4
C=CCCC(=C)C1CCC1  26.4 ± 0.4
CC/C=C\CC=C1CCC1  27.0 ± 0.4

C[C@H]1NCN[C@H]1N  0.0
CCNCNC=N  3.0 ± 0.5
C=N[C@@H](N)[C@@H](C)N  7.1 ± 0.5
C=NC(C)C(N)N  7.3 ± 0.5
CC(C=N)NCN  10.7 ± 0.5
C=CC(N)NCN  14.4 ± 0.5